Calculated reaction path (electronic energies, gas phase; ±3 kJ/mol)

COCS/C(C)=N/C(C)NO → C/C=N/C(C)SCOC.N=O

Reactant (Å):
C 2.2 2.0 3.1
O 1.1 1.1 2.6
C 1.7 -0.1 2.2
S 0.4 -1.2 1.6
C 0.1 -0.6 -0.1
C 0.8 0.6 -0.6
N -0.9 -1.2 -0.6
C -1.3 -0.9 -2.0
C -2.4 0.2 -1.9
N -1.9 -2.1 -2.6
O -2.9 -2.6 -1.8
H 2.6 1.5 4.0
H 1.7 2.9 3.4
H 2.9 2.2 2.3
H 2.5 0.0 1.4
H 2.1 -0.6 3.0
H 1.9 0.3 -0.8
H 0.4 1.0 -1.5
H 0.8 1.4 0.2
H -0.5 -0.6 -2.6
H -2.0 1.1 -1.5
H -2.7 0.4 -2.9
H -3.2 -0.1 -1.3
H -1.1 -2.7 -2.7
H -2.5 -2.6 -0.9

Transition state (Å), 256 kJ/mol above it:
C 3.2 0.7 2.6
O 1.9 0.6 2.2
C 1.5 -0.8 2.1
S -0.2 -0.9 1.7
C -0.4 -0.4 0.0
C 0.7 0.4 -0.6
N -1.7 -0.1 -0.2
C -2.1 0.3 -1.4
C -3.5 0.6 -1.7
N -1.5 -1.2 -2.5
O -0.8 -2.0 -1.9
H 3.4 0.2 3.6
H 3.4 1.8 2.8
H 3.9 0.3 1.9
H 2.1 -1.2 1.3
H 1.7 -1.3 3.0
H 1.7 -0.1 -0.4
H 0.6 0.5 -1.7
H 0.7 1.4 -0.2
H -1.4 1.0 -2.0
H -3.8 1.5 -1.3
H -3.7 0.5 -2.7
H -4.1 -0.2 -1.1
H -0.9 -0.7 -3.1
H -0.4 -1.4 -0.7

Product (Å), at 120 kJ/mol:
C 3.7 -0.6 1.6
O 2.4 0.0 1.4
C 1.4 -0.8 1.7
S -0.2 0.0 1.4
C -0.1 0.3 -0.4
C 0.5 1.6 -0.7
N -1.5 0.1 -0.8
C -2.2 1.1 -1.2
C -3.6 0.9 -1.6
N -1.6 -3.0 -0.2
O -0.3 -3.1 -0.2
H 3.8 -1.0 2.7
H 4.5 0.1 1.4
H 3.8 -1.5 1.0
H 1.4 -1.7 1.0
H 1.4 -1.2 2.7
H 1.5 1.6 -0.4
H 0.5 1.8 -1.8
H 0.0 2.5 -0.2
H -1.8 2.1 -1.2
H -4.3 1.3 -0.9
H -3.8 1.4 -2.6
H -3.9 -0.2 -1.7
H -1.8 -2.0 -0.3
H 0.5 -0.5 -0.8

Changing bonds at start, saddle and product (Å; atoms numbered as listed): C8-N10 1.46, 1.97, 4.26; O11-H25 0.97, 1.36, 2.78; C5-H25 3.35, 1.24, 1.09


CC(C)C(O)C(=O)CS(C)=O → [CH2-][S+](O)CC(=O)C(O)C(C)C ([1,3] hydrogen shift)

Reactant (Å):
C -0.4 0.3 0.6
O -0.9 -1.0 0.9
C 0.8 0.3 -0.4
O 1.4 1.3 -0.6
C 1.2 -1.0 -0.9
C -1.6 1.0 -0.1
C -2.1 0.3 -1.3
C -2.7 1.3 0.9
S 2.3 -1.9 0.2
C 3.6 -0.6 0.3
O 1.7 -1.9 1.6
H -0.1 0.9 1.4
H -0.1 -1.4 1.4
H 0.4 -1.7 -1.1
H 1.8 -0.9 -1.8
H -1.2 2.0 -0.4
H -2.5 -0.7 -1.1
H -1.3 0.2 -2.1
H -2.9 0.8 -1.8
H -3.1 0.3 1.3
H -2.4 1.8 1.8
H -3.6 1.8 0.4
H 3.2 0.3 0.7
H 4.1 -0.5 -0.7
H 4.4 -1.0 1.0

Transition state (Å), 223 kJ/mol above it:
C -0.4 0.4 0.5
O -0.8 -0.8 1.0
C 0.8 0.2 -0.5
O 1.4 1.2 -0.9
C 1.3 -1.2 -0.9
C -1.5 1.1 -0.3
C -2.0 0.2 -1.4
C -2.7 1.4 0.7
S 2.4 -1.9 0.3
C 3.6 -0.6 0.6
O 1.7 -1.6 1.8
H -0.0 1.1 1.3
H -0.1 -1.2 1.5
H 0.4 -1.8 -0.9
H 1.8 -1.1 -1.8
H -1.1 2.0 -0.7
H -2.4 -0.7 -1.1
H -1.2 0.0 -2.2
H -2.8 0.7 -2.0
H -3.1 0.5 1.1
H -2.3 2.0 1.5
H -3.5 1.9 0.2
H 2.6 -0.8 1.8
H 3.5 0.2 -0.1
H 4.6 -1.0 0.7

Product (Å), at 130 kJ/mol:
C -0.4 0.4 0.5
O -0.9 -0.7 1.1
C 0.8 0.2 -0.4
O 1.4 1.2 -0.8
C 1.3 -1.2 -0.7
C -1.5 1.1 -0.3
C -2.0 0.2 -1.5
C -2.7 1.5 0.6
S 2.7 -1.7 0.3
C 3.8 -0.7 -0.0
O 1.6 -1.4 1.8
H -0.1 1.1 1.3
H -0.2 -1.1 1.6
H 0.5 -1.9 -0.5
H 1.6 -1.2 -1.7
H -1.1 2.0 -0.7
H -2.4 -0.7 -1.1
H -1.1 -0.0 -2.1
H -2.8 0.7 -2.0
H -3.1 0.6 1.0
H -2.4 2.1 1.4
H -3.5 2.0 -0.0
H 2.2 -1.7 2.5
H 3.6 0.4 -0.3
H 4.8 -1.0 0.3

Changing bonds at start, saddle and product (Å; atoms numbered as listed): C10-H23 1.09, 1.56, 3.21; O11-H23 2.83, 1.18, 0.96


N=CC1=COC1(O)Cl → N=C/C(C=O)=C(/O)Cl (ring opening)

Reactant (Å):
N -1.1 -0.9 -1.9
C -0.3 0.1 -1.6
C 0.3 0.3 -0.3
C 1.1 1.2 0.3
O 1.1 0.6 1.5
C 0.2 -0.4 1.0
O -1.0 -0.5 1.7
Cl 0.9 -2.0 1.1
H -1.2 -1.5 -1.1
H -0.1 0.8 -2.4
H 1.7 2.0 0.1
H -1.4 0.4 1.6

Transition state (Å), 75 kJ/mol above it:
N -0.8 -1.0 -2.1
C -0.2 0.0 -1.6
C 0.2 0.3 -0.2
C 1.0 1.3 0.4
O 1.3 1.0 1.6
C -0.0 -0.6 0.9
O -0.9 -0.4 1.8
Cl 0.7 -2.1 1.0
H -1.1 -1.6 -1.3
H 0.2 0.8 -2.3
H 1.4 2.2 -0.1
H -1.3 0.5 1.7

Product (Å), at -126 kJ/mol:
N 0.0 -1.1 -2.2
C 0.2 -0.1 -1.5
C 0.1 0.1 -0.1
C 0.3 1.5 0.4
O 0.3 1.9 1.5
C -0.2 -0.8 0.9
O -0.3 -0.4 2.2
Cl -0.6 -2.4 0.6
H -0.2 -2.0 -1.7
H 0.4 0.8 -2.1
H 0.5 2.2 -0.4
H -0.1 0.6 2.2

Bond lengths, start to saddle to product (Å; atoms in order): O5-C6 1.48, 2.18, 2.75